Easiest reactions found, calculated (gas phase, electronic energies; reactants and products apart; closed-shell steps only)

reaction, barrier, reaction energy (kcal/mol)
C=C1NSC1=O.NC1(P)CCN1 >> C=C(C=O)NSC1(N)CCNP1  42.5 ± 0.9  -47.4 ± 0.8
C=C1NSC1=O.NC1(P)CCN1 >> N[C@]1(P)NC[C@H]1CC1=C(O)SN1  72.1 ± 0.9  -0.6 ± 0.8
CC[C@](O)(Cl)C[C@](O)(S)N=N >> CC[C@](O)(Cl)C[C@](O)([S-])[NH+]=N  29.0 ± 0.8  15.1 ± 0.8
CC[C@](O)(Cl)C[C@](O)(S)N=N >> CCC(O)(Cl)C[C-](O)[SH2+].N#N  34.4 ± 0.8  16.9 ± 0.8
CC[C@](O)(Cl)C[C@](O)(S)N=N >> CCC(O)(Cl)CC(=S)N=N.O  36.4 ± 0.8  13.1 ± 0.8
CC[C@](O)(Cl)C[C@](O)(S)N=N >> CCC(=O)CC(O)(S)N=N.Cl  40.6 ± 0.8  7.0 ± 0.8
CC[C@](O)(Cl)C[C@](O)(S)N=N >> CCC(O)(Cl)CC(=O)S.N=N  43.0 ± 0.8  6.4 ± 0.8
C=C(F)[C@](C)(CCC)[C@@H](C)S >> C=C(F)C(C)CCC.CC=S  74.1 ± 0.8  20.5 ± 0.8
CC(=S)C(N=N)SC=S >> CC(=S)/C=N/NSC=S  24.2 ± 0.7  -3.8 ± 0.6
CC(=S)C(N=N)SC=S >> CC(=S)/C=N/N.S=C=S  32.0 ± 0.6  -21.7 ± 0.6
CC(=S)C(N=N)SC=S >> C=C([S-])C(N=[NH2+])SC=S  39.4 ± 0.7  35.4 ± 2.1
C[BH-](C)[OH+]CS(C)=O >> CB(C)OCS(C)=O.[H][H]  22.7 ± 0.6  -20.1 ± 0.6
C[BH-](C)[OH+]CS(C)=O >> C[BH-](C)[OH+][CH-][S+](C)O  53.2 ± 0.6  31.6 ± 0.6
C[BH-](C)[OH+]CS(C)=O >> [CH2-][S+](O)C[OH+][BH-](C)C  53.8 ± 0.6  28.2 ± 0.6
CSC1(C)CO1 >> CSC(C)C=O  46.2 ± 0.4  -21.2 ± 0.4
CSC1(C)CO1 >> C=C(CO)SC  53.5 ± 0.4  -9.2 ± 0.4
CSC1(C)CO1 >> COCC(C)=S  74.3 ± 0.4  -3.3 ± 0.4
CSC1(C)CO1 >> C=C1CO1.CS  77.4 ± 0.4  33.4 ± 0.4
CSC1(C)CO1 >> CC1(C)COS1  92.7 ± 0.5  5.2 ± 0.4
CCBCF.O=NSC1=CC1 >> CCB(/C=C(\C)SN=O)CF  18.4 ± 0.8  -67.3 ± 0.8
N/N=C(\Br)CCO >> C=C(Br)NN.C=O  46.9 ± 0.5  36.4 ± 0.5
N/N=C(\Br)CCO >> C=C/C(Br)=N/N.O  66.9 ± 0.5  11.6 ± 0.5
N/N=C(\Br)CCO >> NN/C(Br)=C/CO  72.7 ± 0.5  19.1 ± 0.5
N/N=C(\Br)CCO >> NN/C(Br)=C\CO  76.1 ± 0.5  18.6 ± 0.5
N/N=C(\Br)CCO >> C/C(Br)=N/N.C=O  97.2 ± 0.5  19.9 ± 0.5
COC(=O)S.O=C1N=NC1O >> COC(O)(S)N1N=C(O)C1=O  48.4 ± 0.8  -4.4 ± 0.8
CCO/C(C(N)=O)=C(/C)F >> C=C(F)/C(OCC)=C(/N)O  37.2 ± 0.7  21.3 ± 0.7
CCO/C(C(N)=O)=C(/C)F >> CCO/C(C(=N)O)=C(/C)F  46.4 ± 0.7  13.4 ± 0.7
CCN(CO)C(N)O >> C=NCC.NC=O.O  32.1 ± 0.6  13.7 ± 0.6
CCN(CO)C(N)O >> CCNCO.NC=O  40.9 ± 0.6  3.0 ± 0.6
CCN(CO)C(N)O >> CCN(C=O)CO.N  42.0 ± 0.6  -4.2 ± 0.6
CCN(CO)C(N)O >> CCN(C=N)CO.O  42.4 ± 0.6  4.2 ± 0.6
CCN(CO)C(N)O >> CCNCO.N=CO  50.0 ± 0.6  13.8 ± 0.6
CCN(CO)C(N)O >> CCN(CO)C(N)=O.[H][H]  64.5 ± 0.6  0.5 ± 0.6
CCN(CO)C(N)O >> C=C.NC(O)NCO  74.0 ± 0.6  21.3 ± 0.6
CCCNC(C)O >> CC=O.CCCN  39.6 ± 0.5  13.8 ± 0.5
CCCNC(C)O >> C/C=N/CCC.O  52.9 ± 0.5  9.6 ± 0.5
CCCNC(C)O >> CCCNC(C)=O.[H][H]  74.2 ± 0.5  5.8 ± 0.5
CCCNC(C)O >> C=CO.CCCN  75.4 ± 0.5  23.1 ± 0.5
CCCNC(C)O >> C.CCCNC=O  77.3 ± 0.5  -4.6 ± 0.5
CCCNC(C)O >> C=CC.CC(N)O  77.9 ± 0.5  17.5 ± 0.5